Computed activation energies (gas phase, electronic energies; closed-shell steps only; from a machine-learned potential)

Reactions of CC1C[SiH2]OC1=O

| product | barrier (kcal/mol) |
|---|---|
| CC(C=O)C[SiH]=O | 64.0 ± 0.5 |
| CC(=C=O)C[SiH2]O | 73.6 ± 0.5 |
| CC1=C(O)O[SiH2]C1 | 78.3 ± 0.5 |
| CC(C=[SiH2])C(=O)O | 93.0 ± 0.5 |

---

Reactions of CCC1=C=NC[C@@H](C)[C@@H]1N

| product | barrier (kcal/mol) |
|---|---|
| C=CC.CC/C(C#N)=C/N | 25.3 ± 0.7 |
| CC[C@@]1(C#N)C[C@@H](C)[C@@H]1N | 35.0 ± 2.1 |

---

Reactions of CCNC1(C)C=N1

| product | barrier (kcal/mol) |
|---|---|
| CC/N=C(\C)C=N | 20.5 ± 2.1 |
| [CH]/N=C(/C)NCC | 31.1 ± 0.5 |
| C=C(C=N)NCC | 31.2 ± 0.5 |
| CC1=NC1.CC=N | 39.8 ± 0.6 |

---

Reactions of C=C1/C(=C\[SiH3])OC1C

| product | barrier (kcal/mol) |
|---|---|
| CC1=C(C=[SiH2])OC1C | 40.7 ± 0.6 |
| C=CC(=C)/C(O)=C\[SiH3] | 60.8 ± 0.6 |
| CC(=O)C(C)=C=C[SiH3] | 88.6 ± 2.1 |

---

Reactions of CC1(O)SNSC1=C=O

| product | barrier (kcal/mol) |
|---|---|
| CC(=O)C(=C=O)SNS | 30.2 ± 0.7 |
| CC(=O)SNSC=C=O | 61.6 ± 0.6 |
| C=C1SNSC1=C=O.O | 70.7 ± 0.7 |

---

Reactions of C#CC(Cl)(C=C)CCl

| product | barrier (kcal/mol) |
|---|---|
| C#C/C(=C/CCl)CCl | 51.5 ± 2.1 |
| C=CC(=C=CCl)CCl | 51.8 ± 0.6 |
| C=CC1(CCl)C=C1Cl | 58.7 ± 2.1 |
| C#C.C=C=C(Cl)CCl | 69.9 ± 0.6 |

---

Reactions of CCC(Cl)N=C=C(F)NN

| product | barrier (kcal/mol) |
|---|---|
| CCC(Cl)/N=C/C(F)=N/N | 41.4 ± 0.7 |
| CC/C(Cl)=N/C#CNN.F | 64.2 ± 0.7 |

---

Reactions of N#C[C@@](N)(CO)[C@@H](P)Cl

| product | barrier (kcal/mol) |
|---|---|
| Cl.N#CC(N)(C=P)CO | 56.9 ± 0.7 |
| N=C=C(N)CO.P=CCl | 64.6 ± 0.6 |
| N[C@@]1(CO)[C]NP[C@H]1Cl | 65.0 ± 0.7 |
| C=O.N#C[C@H](N)[C@@H](P)Cl | 100.1 ± 0.6 |
| N#CC(=N)CO.PCCl | 104.5 ± 0.7 |